Computed reactions, easiest found (gas phase, electronic energies; products apart; from a machine-learned potential, ±3 kJ/mol)

From CC1(Cl)CCC=C1ON

| product | reaction energy (kJ/mol) | barrier (kJ/mol) | kind |
|---|---|---|---|
| CC1=C(ON)C=CC1.Cl | +77 | 153 | loss of hydrogen chloride |
| C=C1CCC=C1ON.Cl | +76 | 163 | loss of hydrogen chloride |